Ring closure (ring of 4): 12 computed examples (electronic energies, gas phase; closed-shell steps only; ±0.02 eV)

barrier, reaction energy in eV
- O=C=C(C=O)C=S → O=CC1=CSC1=O: 0.24, 0.11
- CSC(=C=S)N=O → CSC1=NOC1=S: 0.48, -0.58
- O=C=C(C=O)C=S → O=C1OC=C1C=S: 0.74, 0.70
- C=NC(O)=C=C(C)C(C)C → C/C(=C1/CN=C1O)C(C)C: 1.10, -0.87
- CCC(=S)/C(C)=C/F → CCC1=C(C)C(F)S1: 1.11, 0.14
- C=C(O)/C(Cl)=C\CN → NCC1CC(O)=C1Cl: 1.77, 0.10
- C=C/C=C(/N)CS → NC1(CS)C=CC1: 1.86, 0.66
- C=C1CCC(Br)CC1=C → BrC1CCC2=C(CC2)C1: 1.94, 0.39
- C=CC(=C)PC(=O)OC → COC(=O)PC1=CCC1: 1.97, 0.36
- C=C(/C(=C\Br)CN)C(C)Br → C[C@H](Br)C1=C(CN)[C@@H](Br)C1: 2.16, 0.01
- C/C=C(\C)C(=O)F → CC1=C(F)OC1C: 2.63, 1.72
- C=C1CC(C)(SC)C1=C → CSC1(C)CC2=C1CC2: 3.03, 1.72